[1,5] hydrogen shift, calculated reaction energy (gas phase, electronic energies; closed-shell steps only; from a machine-learned potential, ±2 kJ/mol)

(reaction energy; kJ/mol)
O=C/C=C\C=C/Cl>>O/C=C\C=C=CCl  86
CC1=NC=CNP1>>CC1=PNCC=N1  5
O=C/C=C\C=C\CF>>O/C=C\C=C=CCF  81
CCC(=C=N)/N=C(\F)NC>>CC/C(C#N)=N/C(F)NC  -71
C/C(S)=C(/C)N=O>>CC(=S)/C(C)=N/O  -64
CO[C]Cc1ccc(Cl)cc1>>CO[C]C=C1C=CC(Cl)C=C1  106